Easiest reactions found, calculated (gas phase, no zero-point energy; products apart; from a machine-learned potential)

From CCP(C)C(C)(Cl)CC

| product | barrier (eV) | reaction energy (eV) |
|---|---|---|
| C=C(CC)P(C)CC.Cl | 1.76 ± 0.03 | 0.86 ± 0.03 |
| C=C.CCP(C)C(C)Cl | 4.65 ± 0.03 | 1.21 ± 0.03 |

* * *

From CB1C(=O)N(O)C1=O

| product | barrier (eV) | reaction energy (eV) |
|---|---|---|
| CB1C(=O)[N+]([O-])=C1O | 0.66 ± 0.03 | 0.03 ± 0.03 |

* * *

From C#CC12CC=C1CO2

| product | barrier (eV) | reaction energy (eV) |
|---|---|---|
| C#CC1=C(C=C)CO1 | 0.87 ± 0.01 | -1.76 ± 0.01 |
| C#CC(=O)CC=C=C | 1.34 ± 0.09 | -2.03 ± 0.01 |
| C#CC1=C(CO)C=C1 | 2.66 ± 0.01 | -0.47 ± 0.01 |

* * *

From O=C1CSC[C@@H]([SiH3])[C@@H]1CO

| product | barrier (eV) | reaction energy (eV) |
|---|---|---|
| C=O.OC1=CC([SiH3])CSC1 | 1.85 ± 0.03 | 1.35 ± 0.03 |
| O[C@@]12CSC[C@@H]([SiH3])[C@@H]1CO2 | 2.38 ± 0.03 | 0.67 ± 0.03 |
| OCC1=C(O)CSCC1[SiH3] | 2.46 ± 0.03 | 0.38 ± 0.03 |
| C=C([SiH3])C(CO)C(=O)CS | 3.31 ± 0.09 | 0.77 ± 0.03 |